Calculated start, saddle point and product (electronic energies, gas phase; from a machine-learned potential, ±0.02 eV)

C=C1CSC(=O)C(=O)O1 → C=C1CSC(=O)O1.[C-]#[O+] (loss of carbon monoxide)

Reactant (Å):
C -1.3 -0.9 1.4
C -0.5 -0.1 0.7
C 0.9 0.2 0.9
S 1.9 -0.4 -0.5
C 0.8 -0.0 -1.8
O 1.0 -0.3 -2.9
C -0.4 0.8 -1.5
O -0.9 1.6 -2.3
O -1.1 0.6 -0.3
H -0.8 -1.4 2.3
H -2.3 -1.0 1.2
H 1.1 1.3 1.0
H 1.3 -0.3 1.8

Transition state (Å), 1.96 eV above it:
C -1.2 -0.8 1.2
C -0.4 0.1 0.7
C 1.0 0.3 1.0
S 1.8 0.6 -0.6
C 0.1 -0.6 -1.8
O 0.4 -1.5 -2.5
C -0.1 0.9 -1.4
O -0.3 1.6 -2.4
O -0.9 1.0 -0.3
H -0.9 -1.4 2.0
H -2.3 -0.9 0.9
H 1.2 1.3 1.6
H 1.5 -0.5 1.5

Product (Å), at -0.29 eV:
C -1.3 -0.4 1.5
C -0.4 0.3 0.8
C 1.1 0.4 1.0
S 1.8 0.9 -0.6
C -0.1 -1.8 -2.3
O -0.0 -2.5 -3.2
C 0.2 1.2 -1.3
O -0.0 1.7 -2.3
O -0.8 0.9 -0.4
H -0.9 -0.9 2.4
H -2.3 -0.5 1.2
H 1.2 1.2 1.8
H 1.5 -0.5 1.4

Bond lengths, start to saddle to product (Å; atoms in order): S4–C5 1.76, 2.37, 3.74; C5–C7 1.54, 1.59, 3.24; S4–C7 2.85, 2.15, 1.77


CC1=C=CCBC1 → B1C=CC#CC1.C (loss of methane)

Reactant (Å):
C 0.5 -1.8 -1.4
C 0.5 -0.9 -0.2
C -0.2 -1.1 0.9
C -0.9 -0.2 1.7
C -1.3 1.1 1.0
B -0.0 1.6 0.1
C 1.1 0.5 -0.2
H 1.5 -2.1 -1.6
H -0.1 -2.6 -1.3
H 0.2 -1.2 -2.3
H -1.0 -0.3 2.8
H -2.1 0.9 0.3
H -1.7 1.8 1.7
H 0.1 2.7 -0.2
H 1.6 0.7 -1.2
H 1.9 0.6 0.5

Transition state (Å), 3.75 eV above it:
C -0.5 -1.0 -1.3
C 0.9 -0.8 0.1
C 0.4 -1.2 1.2
C -0.6 -0.5 1.8
C -0.8 0.8 1.1
B 0.2 1.3 0.1
C 1.5 0.5 -0.2
H 0.2 -1.8 -1.6
H -1.4 -1.5 -0.9
H -0.6 -0.4 -2.2
H -1.2 -0.8 2.6
H -0.7 0.1 -0.4
H -1.7 1.3 1.4
H -0.0 2.4 -0.5
H 2.0 0.6 -1.2
H 2.3 0.7 0.6

Product (Å), at 1.18 eV:
C -1.0 -1.0 -2.0
C 1.4 -0.8 0.8
C 0.6 -1.2 1.6
C -0.5 -0.4 2.1
C -0.6 0.9 1.6
B 0.5 1.4 0.6
C 1.7 0.4 0.0
H -0.1 -1.5 -2.0
H -1.8 -1.8 -2.1
H -1.1 -0.3 -2.8
H -1.2 -0.7 2.8
H -1.2 -0.5 -1.1
H -1.4 1.5 1.9
H 0.4 2.5 0.1
H 1.6 0.3 -1.0
H 2.6 0.9 0.3

Bond lengths, start to saddle to product (Å; atoms in order): C1–C2 1.49, 2.00, 3.69; C5–H12 1.10, 1.67, 3.06; C1–H12 4.10, 1.43, 1.09


O=C(O)C(=O)CO → O=C1OC1(O)CO

Reactant (Å):
C -1.2 -0.6 0.3
C -0.3 0.6 0.2
O -0.6 1.7 0.5
C 1.2 0.4 -0.1
O 1.7 -0.7 -0.2
O 1.9 1.5 -0.2
O -1.0 -1.4 -0.8
H -2.2 -0.3 0.3
H -0.9 -1.2 1.2
H 1.3 2.2 0.0
H -0.1 -1.8 -0.8

Transition state (Å), 1.46 eV above it:
C -1.1 -0.5 0.1
C -0.0 0.5 0.2
O -0.2 1.4 1.1
C 1.3 0.4 -0.5
O 1.7 -0.7 -0.1
O 1.8 1.4 -1.0
O -0.9 -1.5 -0.8
H -2.0 -0.0 -0.1
H -1.3 -0.9 1.1
H 0.5 2.0 1.1
H 0.1 -1.8 -0.7

Product (Å), at 1.23 eV:
C -1.0 -0.5 0.1
C 0.1 0.4 0.3
O -0.1 1.2 1.4
C 1.2 0.7 -0.6
O 1.5 -0.3 0.2
O 1.7 1.3 -1.5
O -0.8 -1.4 -1.0
H -1.9 0.1 -0.2
H -1.3 -1.1 1.0
H 0.5 1.9 1.5
H 0.0 -1.9 -0.8

Bond lengths, start to saddle to product (Å; atoms in order): O6–H10 0.97, 2.50, 3.25; C2–O5 2.41, 2.10, 1.56; O3–H10 2.04, 0.97, 0.96